Computed reactions and barriers (electronic energies, gas phase; relative to separate molecules; products apart, ions in contact; closed-shell steps only)

reactant: COC(SC)[OH:3].OCC(=S)[CH:1]=[S:2]
product: CO[C@H](SC)[O:3][C@H:1](C(=S)CO)[SH:2]
bonds: broken O3–H4; formed C1–O3, S2–H4
barrier: 118 ± 4 kJ/mol
reaction energy: -42 ± 4 kJ/mol

reactant: COC(SC)[OH:3].OC[C:1](C=S)=[S:2]
product: CO[C@H](SC)[O:3][C@:1](C=S)(CO)[SH:2]
bonds: broken O3–H4; formed C1–O3, S2–H4
barrier: 139 ± 4 kJ/mol
reaction energy: -39 ± 4 kJ/mol

reactant: COC(O)S[CH3:2].OCC(=S)C=[S:1]
product: COC(O)[S+]=[CH2:2].OC/C([S-])=C\[SH:1]
bonds: broken C2–H3; formed S1–H3
barrier: 189 ± 10 kJ/mol
reaction energy: 172 ± 9 kJ/mol

reactant: CSC(O)O[CH3:3].OCC(C=[S:2])=[S:1]
product: CSC(O)O[CH2:3][S:1]/C(=C/[SH:2])CO
bonds: broken C3–H4; formed S1–C3, S2–H4
barrier: 246 ± 9 kJ/mol
reaction energy: -89 ± 4 kJ/mol

* * *

reactant: O=C1CCC[CH:3]=[C:2]1OSO[CH3:1]
product: O=C1CCC[CH2:3][C:2]12OSO[CH2:1]2
bonds: broken C1–H4; formed C1–C2, C3–H4
barrier: 283 ± 9 kJ/mol
reaction energy: -43 ± 3 kJ/mol

reactant: COSOC1=C[CH2:1][CH2:2][CH2:3][C:4]1=O
product: COSOC(C=[CH2:1])=[C:4]=O.[CH2:2]=[CH2:3]
bonds: broken C1–C2, C3–C4
barrier: 334 ± 3 kJ/mol
reaction energy: 257 ± 3 kJ/mol

reactant: COSOC1=C[CH2:1]CCC1=[O:2]
product: COSOC1=C([OH:2])CC[CH:1]=C1
bonds: broken C1–H3; formed O2–H3
barrier: 358 ± 3 kJ/mol
reaction energy: 37 ± 3 kJ/mol

* * *

reactant: CO[C@H:1]1C[C@H](S)[C@@H](F)[CH2:2][S:3]1
product: CO[CH2:1]C[C@H](S)[C@@H](F)[CH:2]=[S:3]
bonds: broken C1–S3, C2–H4; formed C1–H4
barrier: 298 ± 3 kJ/mol
reaction energy: 111 ± 3 kJ/mol

reactant: CO[C@H]1C[C@H:1]([SH:2])[C@@H:3](F)CS1
product: COC(C[CH:1]=[S:2])SC[CH2:3]F
bonds: broken C1–C3, S2–H4; formed C3–H4
barrier: 372 ± 3 kJ/mol
reaction energy: 109 ± 3 kJ/mol

reactant: CO[C@H]1C[C@H]([SH:1])[C@@H:2](F)CS1
product: CO[C@H]1C[C@@H]2[S:1][C@:2]2(F)CS1.[H:3][H:4]
bonds: broken S1–H3, C2–H4; formed S1–C2, H3–H4
barrier: 397 ± 9 kJ/mol
reaction energy: 162 ± 3 kJ/mol

* * *

reactant: CCCP1=[CH:1]N=N[CH:2]=1.C[C:3](CCF)=[NH:4]
product: CCCP1[C@@H:1]2N=N[C@H:2]1[NH:4][C@:3]2(C)CCF
bonds: formed C1–C3, C2–N4
barrier: 101 ± 4 kJ/mol
reaction energy: -53 ± 4 kJ/mol